Calculated reactions, lowest barriers found (gas phase, no zero-point energy; products apart; from a machine-learned potential, ±3 kJ/mol)

reaction, reaction energy, barrier (kJ/mol)
C=CC(C#CC)OC(C)=N >> C=CC=C=C(C)NC(C)=O  -84  148
C=CC(C#CC)OC(C)=N >> C=C=C1[C@@H](C)[C@@H]1OC(C)=N  63  238
C=CC(C#CC)OC(C)=N >> C=CC(O)C#CC.CC#N  38  262